Calculated relative energies of isomers, kcal/mol (gas phase, no zero-point energy; best shapes found)

| isomer | energy |
|---|---|
| C=C(CC(=O)O)NCP | 0.0 |
| C=C(C)NC(P)C(=O)O | 0.6 ± 0.6 |
| C=C1CC(O)(O)C(P)N1 | 9.7 ± 0.6 |

---

| isomer | energy |
|---|---|
| C/C([O-])=C(/C)[NH+]=O | 0.0 |
| CC1=NOC1(C)O | 8.5 ± 0.5 |
| C[C@@]12ON[C@]1(C)O2 | 37.1 ± 0.5 |

---

| isomer | energy |
|---|---|
| CCCCC(C)(C)Br | 0.0 |
| CCCC(Br)C(C)C | 1.4 ± 0.6 |
| CCCCC(C)CBr | 4.0 ± 0.6 |

---

| isomer | energy |
|---|---|
| CC(C)(F)C(=N)[SiH2]O | 0.0 |
| C[C@@]1(F)C[C@@]1(N)[SiH2]O | 17.3 ± 0.6 |
| CC(C)(F)/C(N)=[SiH]/O | 25.7 ± 0.6 |
| CC(F)C/C(N)=[SiH]/O | 29.2 ± 0.6 |
| C[C@@]1(F)[CH-][C@@]1([NH3+])[SiH2]O | 71.9 ± 0.6 |

---

| isomer | energy |
|---|---|
| C[C@@H]1C[C@H](Br)N(C=S)S1 | 0.0 |
| C[C@@H]1C[C@@]2(Br)[C@@H](S)N2S1 | 24.7 ± 0.6 |
| CC1C[C-](Br)/[N+](=C\S)S1 | 45.3 ± 0.6 |

---

| isomer | energy |
|---|---|
| [SiH3]OCCO/C=C\P | 0.0 |
| [SiH3][C@@H]1OCCO[C@H]1P | 16.3 ± 0.6 |
| OCCO/C(P)=C/[SiH3] | 17.3 ± 0.6 |
| OCCO/C([SiH3])=C/P | 22.5 ± 0.6 |
| OCCOC([SiH3])C=P | 24.7 ± 0.6 |
| C=CO[C@@H]([SiH3])[C@@H](O)P | 26.7 ± 0.6 |

---

| isomer | energy |
|---|---|
| C=C(C=O)C(N)O | 0.0 |
| C[C@@]1(C=O)O[C@H]1N | 11.9 ± 0.5 |
| C[C@@]1(C=O)N[C@@H]1O | 13.7 ± 0.5 |
| NC(O)C1=COC1 | 30.3 ± 0.5 |

---

| isomer | energy |
|---|---|
| O=C=C[N+](=O)[O-] | 0.0 |
| O=C1C=[N+]([O-])O1 | 2.1 ± 0.4 |
| O=C=C=[N+]([O-])O | 24.6 ± 0.5 |

---

| isomer | energy |
|---|---|
| S=C=CC1CNC1 | 0.0 |
| SC1=C=CCNC1 | 9.3 ± 0.5 |
| SC#CC1CNC1 | 11.8 ± 0.5 |

---

| isomer | energy |
|---|---|
| O=C(Br)CC#[N+][S-] | 0.0 |
| C=C(Br)[O+]=C=N[S-] | 44.4 ± 2.1 |
| S=N[C@@]12C[C@]1(Br)O2 | 75.6 ± 2.1 |